Calculated reactions, lowest barriers found (electronic energies, gas phase; reactants and products apart; closed-shell steps only)

Reactant: CS/C(O)=C(/C)C(C)F
Product: CC(=C=O)C(C)F.CS
Reaction energy: 73 ± 3 kJ/mol
Barrier: 193 ± 3 kJ/mol

Reactant: CS/C(O)=C(/C)C(C)F
Product: CSC(=O)[C@H](C)[C@@H](C)F
Reaction energy: -80 ± 3 kJ/mol
Barrier: 222 ± 3 kJ/mol

Reactant: CS/C(O)=C(/C)C(C)F
Product: C=C/C(C)=C(/O)SC.F
Reaction energy: 50 ± 3 kJ/mol
Barrier: 228 ± 3 kJ/mol

Reactant: CS/C(O)=C(/C)C(C)F
Product: C.C/C(F)=C(/C)C(O)=S
Reaction energy: 10 ± 3 kJ/mol
Barrier: 264 ± 9 kJ/mol

Reactant: CS/C(O)=C(/C)C(C)F
Product: CC(F)C(C)(C)C(O)=S
Reaction energy: -66 ± 3 kJ/mol
Barrier: 271 ± 9 kJ/mol

* * *

Reactant: C=NSSC(=C=O)N=O
Product: C=NSSC1=NOC1=O
Reaction energy: -44 ± 3 kJ/mol
Barrier: 30 ± 3 kJ/mol

Reactant: C=NSSC(=C=O)N=O
Product: O=C1C2=NOCN1SS2
Reaction energy: 23 ± 3 kJ/mol
Barrier: 113 ± 3 kJ/mol

Reactant: C=NSSC(=C=O)N=O
Product: O=NC1(CN=S)SC1=O
Reaction energy: 100 ± 9 kJ/mol
Barrier: 167 ± 3 kJ/mol

Reactant: C=NSSC(=C=O)N=O
Product: C=NSO/N=C1\SC1=O
Reaction energy: 66 ± 3 kJ/mol
Barrier: 176 ± 3 kJ/mol

Reactant: C=NSSC(=C=O)N=O
Product: C=NSN=O.O=C=C=S
Reaction energy: 207 ± 9 kJ/mol
Barrier: 220 ± 9 kJ/mol

* * *

Reactant: CN(C)/C=C\F.[CH2-][S+](C)C
Product: CN(C)[C@H]1C[C@H]1F.CSC
Reaction energy: -181 ± 3 kJ/mol
Barrier: 111 ± 3 kJ/mol

Reactant: CN(C)/C=C\F.[CH2-][S+](C)C
Product: CN(C)C([CH-][S+](C)C)CF
Reaction energy: -95 ± 3 kJ/mol
Barrier: 274 ± 3 kJ/mol

* * *

Reactant: COC1=CC1C
Product: C/C=C\[C]OC
Reaction energy: 21 ± 1 kJ/mol
Barrier: 129 ± 1 kJ/mol

Reactant: COC1=CC1C
Product: C[C@H]1C(=O)[C@H]1C
Reaction energy: -134 ± 1 kJ/mol
Barrier: 326 ± 2 kJ/mol

* * *

Reactant: N#CC(=O)C1(F)CC1=O
Product: N#CC1=C(F)CC(=O)O1
Reaction energy: -183 ± 3 kJ/mol
Barrier: 52 ± 3 kJ/mol

Reactant: N#CC(=O)C1(F)CC1=O
Product: C=C(F)C(=O)C(=O)C#N
Reaction energy: -95 ± 3 kJ/mol
Barrier: 231 ± 3 kJ/mol

* * *

Reactant: C/C(N)=C(\C)C(C)CN
Product: C.CC(=N)/C(C)=C\CN
Reaction energy: 63 ± 3 kJ/mol
Barrier: 308 ± 3 kJ/mol

Reactant: C/C(N)=C(\C)C(C)CN
Product: C=C(C)/C(C)=C(/C)N.N
Reaction energy: 44 ± 3 kJ/mol
Barrier: 313 ± 3 kJ/mol

* * *

Reactant: C=C(F)C1(O)NO1
Product: C=C(F)/C(O)=[NH+]\[O-]
Reaction energy: -8 ± 2 kJ/mol
Barrier: 165 ± 2 kJ/mol

Reactant: C=C(F)C1(O)NO1
Product: C=C(F)C(=O)NO
Reaction energy: -92 ± 2 kJ/mol
Barrier: 188 ± 2 kJ/mol

Reactant: C=C(F)C1(O)NO1
Product: C=C(F)C(=O)ON
Reaction energy: -82 ± 2 kJ/mol
Barrier: 200 ± 2 kJ/mol

* * *

Reactant: CC/C=C1/CC(O)=C1P
Product: C=C(O)C(P)=C=CCC
Reaction energy: 29 ± 3 kJ/mol
Barrier: 175 ± 3 kJ/mol

Reactant: CC/C=C1/CC(O)=C1P
Product: CCCC1=CC(O)=C1P
Reaction energy: 137 ± 3 kJ/mol
Barrier: 341 ± 3 kJ/mol

Reactant: CC/C=C1/CC(O)=C1P
Product: OC1CC(C2CC2)=C1P
Reaction energy: 56 ± 3 kJ/mol
Barrier: 385 ± 3 kJ/mol